Calculated reactions (gas phase, no zero-point energy; closed-shell steps only; from a machine-learned potential)

CP1O[C@H](F)C[C@H]1P
→ CP1OC=CC1P.F: activation energy 225 ± 2 kJ/mol
→ CP(F)C(P)CC=O: activation energy 243 ± 2 kJ/mol
→ C=P[C@H](P)C[C@H](O)F: activation energy 266 ± 2 kJ/mol
→ CP1C=CC(F)O1.P: activation energy 292 ± 9 kJ/mol
→ CP(O)C(P)/C=C\F: activation energy 355 ± 2 kJ/mol
→ CPC(P)CC(=O)F: activation energy 362 ± 2 kJ/mol


[BH3-]O[N+](=O)c1ccc(C#N)cc1
→ BO/[N+]([O-])=C1/C=CC(C#N)=CC1: activation energy 120 ± 4 kJ/mol


C[C@H](O)[C@H]1OCC[C@H]1NO
→ C[C@H](O)[C@H]1OCCC1=N.O: activation energy 285 ± 3 kJ/mol


CC/C(O)=C(/C)C(=S)NC
→ CCC(=O)C(C)C(=S)NC: activation energy 244 ± 3 kJ/mol
→ CCC(=O)/C(C)=C(/S)NC: activation energy 244 ± 3 kJ/mol
→ CC[C@]1(O)S/C(=N\C)[C@H]1C: activation energy 247 ± 3 kJ/mol


CP(C)c1ccc(Cl)cc1
→ CP1C[C@@]12C=C[C@@H](Cl)C=C2: activation energy 369 ± 3 kJ/mol
→ CP(C)C1=CCC(Cl)=C=C1: activation energy 466 ± 3 kJ/mol


C/C=C/C(S)=[NH+]\[BH2-]C#CC(C)S
→ CC/C=C(/S)NBC#CC(C)S: activation energy 80 ± 4 kJ/mol


CS(=O)(=O)c1ccc(C(=O)OO)cc1
→ C=S(=O)(O)c1ccc(C(=O)OO)cc1: activation energy 266 ± 4 kJ/mol


CNC(Cl)C(C)(C)O
→ C/[NH+]=C/C(C)(C)O.[Cl-]: activation energy 52 ± 2 kJ/mol
→ C=C(C)C(Cl)NC.O: activation energy 305 ± 2 kJ/mol
→ CNC(Cl)=C(C)C.O: activation energy 341 ± 2 kJ/mol
→ CC(C)(O)C=N.CCl: activation energy 347 ± 2 kJ/mol
→ C.CNC(Cl)C(C)=O: activation energy 378 ± 2 kJ/mol